Computed reactions, easiest found (gas phase, no zero-point energy; products apart; machine-learned potential, ±2 kJ/mol)

Reactions of CO[C@H]1CO[C@H](Cl)O1

| product | barrier (kJ/mol) | reaction energy (kJ/mol) |
|---|---|---|
| COC(Cl)COC=O | 145 | -34 |
| COC(CCl)OC=O | 255 | -42 |
| CO.ClC1OC=CO1 | 327 | 105 |
| COC(Cl)OCC=O | 328 | 43 |
| CO[C@@H]1OC[C@@H](Cl)O1 | 356 | -4 |
| COC(C)=O.O=CCl | 382 | -51 |